Computed barriers for different R in [R]C=C=C with ozone ([3+2] cycloaddition) (gas phase, electronic energies; relative to separate molecules; lowest routes found)

R = cyano: C=C=CC#N.O=[O+][O-] → C=C1OOOC1C#N

barrier, kcal/mol
C=C=CNC(C)=O.O=[O+][O-] → C=C1OOOC1NC(C)=O: 1.4 ± 0.8
C=C=CO.O=[O+][O-] → C=C1OOOC1O: 1.6 ± 0.3
C=C=CS.O=[O+][O-] → C=C1OOOC1S: 2.1 ± 0.5
C=C=COC.O=[O+][O-] → C=C1OOOC1OC: 2.2 ± 0.3
C=C=COC(C)=O.O=[O+][O-] → C=C1OOOC1OC(C)=O: 3.1 ± 0.4
C=C=CC(C)C.O=[O+][O-] → C=C1OOOC1C(C)C: 4.3 ± 0.4
C=C=CCC.O=[O+][O-] → C=C1OOOC1CC: 4.5 ± 0.3
C=C=CCCO.O=[O+][O-] → C=C1OOOC1CCO: 4.6 ± 0.4
C=C=CCC#N.O=[O+][O-] → C=C1OOOC1CC#N: 5.3 ± 1.1
C=C=C[SiH3].O=[O+][O-] → C=C1OOOC1[SiH3]: 5.8 ± 1.2
C=C=CC(=O)O.O=[O+][O-] → C=C1OOOC1C(=O)O: 6.2 ± 0.4
C=C=CCC=C.O=[O+][O-] → C=CCC1OOOC1=C: 6.5 ± 0.4
C=C=C.O=[O+][O-] → C=C1COOO1: 6.5 ± 0.9
C=C=CC=O.O=[O+][O-] → C=C1OOOC1C=O: 7.5 ± 0.5
C=C=CC#N.O=[O+][O-] → C=C1OOOC1C#N: 7.7 ± 0.6